Calculated relative energies of isomers, kcal/mol (gas phase, electronic energies; best shapes found; from a machine-learned potential, ±0.6 kcal/mol)

isomer,energy
C/N=C/NC(F)C(=N)O,0.0
C/N=C\NC(F)C(=N)O,5.5
C=NCNC(F)C(=N)O,12.8
CN1CNC(F)C(=O)N1,15.9
CN1CNC(F)C(O)=N1,18.4
CN1CNC(F)=C(O)N1,35.9
CN1CN2[C@@H](F)[C@@]2(O)N1,57.4

---

isomer,energy
CC(CO)C(=O)C#CBr,0.0
C=CCOC(O)=C=CBr,12.2
C[C@@H]1CO[C@]1(O)C#CBr,15.3

---

isomer,energy
C[C@@H]1BOC(C)(C)[C@H]1C,0.0
C=C(C)C(C)CB(C)O,1.7
C=C[C@@H](C)[C@H](C)B(C)O,5.3
C[C@@H]1B(O)C(C)(C)[C@H]1C,11.2
C=C(C)[C@@H](C)[C@H](C)BO,14.0
C[C@H](BO)[C@]1(C)C[C@H]1C,20.5

---

isomer,energy
C=C(OC)/C(C)=C/Cl,0.0
C=C1OCC1(C)CCl,1.4
COC1=C(C)C(Cl)C1,5.2

---

isomer,energy
C=C1CN2[OH+][BH-]2/C1=C/O,0.0
BN(O)CC(=C)C=C=O,2.1
BN(O)CC(C)=C=C=O,15.0
BN1CC(=C=CO)CO1,19.2
CC1=C=C(O)BN(O)C1,20.5
BN(O)CC(=C)C#CO,34.5

---

isomer,energy
CNC(SC)C(C)C,0.0
CN[C@@H](C)[C@@H](C)SC,1.1
C[C@@H](S)[C@H](C)N(C)C,5.6